Calculated reactions, lowest barriers found (gas phase, electronic energies; reactants and products apart; closed-shell steps only; machine-learned potential)

reaction, barrier, reaction energy (kcal/mol)
C=CSCC(C)CC -> C=C(C)CC.CC=S | 46 ± 1 | 18 ± 1
C=CSCC(C)CC -> C[C@H]1[C@H](C)CS[C@H]1C | 88 ± 1 | -22 ± 1
C=CSCC(C)CC -> C=CSC(CC)CC | 90 ± 1 | -1 ± 1
C=CSCC(C)CC -> C.C=CS/C=C/CC | 95 ± 2 | 19 ± 1
FC#CC1OO1.O=c1ccos1 -> FC(=C=C1OO1)OC1C=COS1 | 43 ± 1 | -4 ± 1
CC#CN(O)CC(C)(C)NC -> CC=C=[N+]([O-])CC(C)(C)NC | 54 ± 1 | 2 ± 1
CC#CN(O)CC(C)(C)NC -> C#CC.CNC(C)(C)CN=O | 94 ± 2 | 21 ± 1
C=NC1(C)C(=O)N1C -> C=[N+]=C(C)/C([O-])=N/C | 22 ± 1 | 11 ± 1
C=NC1(C)C(=O)N1C -> C=NC(=O)/C(C)=N\C | 27 ± 1 | -19 ± 1
C=NC1(C)C(=O)N1C -> C/N=C1/OCN=C1C | 28 ± 1 | -31 ± 1
C=NC1(C)C(=O)N1C -> C=N/C(C)=N/C.[C-]#[O+] | 35 ± 1 | -14 ± 1
N#Cc1ccc(C(C[SiH3])CC=O)cc1 -> N#CC1=CCC2=C[C@H]1[SiH2]C[C@@H]2CC=O | 70 ± 1 | 45 ± 1
N#Cc1ccc(C(C[SiH3])CC=O)cc1 -> N#CC1=C[C@H]2C(=O)C[C@H](C[SiH3])C2=CC1 | 84 ± 1 | 12 ± 1
COC(=O)OC(C)C -> C=CC.COC(=O)O | 49 ± 1 | 19 ± 1
COC(=O)OC(C)C -> CC(C)OC1(O)CO1 | 89 ± 1 | 38 ± 1
COC(=O)OC(C)C -> CC1CC(=O)O1.CO | 94 ± 1 | 30 ± 1